Hydrogen transfer between molecules, calculated (gas phase, electronic energies; relative to separate molecules; products in contact)

barrier, reaction energy in kJ/mol
CC1=C(N)S1.O/N=C/C1CO1 → CC1SC1=[NH2+].[O-]/N=C/C1CO1: 44 ± 3, 41 ± 3
Cc1cn[nH]c1S.S=NC1C[SiH2]1 → Cc1c[nH+][nH]c1S.[S-]/N=C1/C[SiH2]1: 113 ± 4, 111 ± 4
NCCNC=S.[C]1C=NC=C=N1 → C1=CN=CC=[N+]=1.NCC/N=C\[S-]: 80 ± 9, -27 ± 9
C=C(C)N([O-])N(C)[S+]=O.NCN → C=C(C)N([O-])N(C)SO.NC=[NH2+]: 104 ± 9, 68 ± 9
O=c1[nH]c(F)ns1.PC1=NC1 → PC1=[NH+]C1.[O-]c1nc(F)ns1: 101 ± 3, 91 ± 3